Easiest reactions found, calculated (gas phase, electronic energies; relative to the pair in contact; ±0.4 kcal/mol)

reactant: C/[O+]=C(\C)C(C)(C)O.O
product: C[OH+]C(C)(O)C(C)(C)O
barrier: 28.3 kcal/mol
reaction energy: 1.1 kcal/mol

reactant: C/[O+]=C(\C)C(C)(C)O.O
product: COC(C)(O)C(C)(C)[OH2+]
barrier: 62.1 kcal/mol
reaction energy: 2.5 kcal/mol